Computed reactions and barriers (gas phase, electronic energies; ±0.02 eV)

reactant: O=[C:1]1[C@H:2]2C[C@@H:3]1[C:4]2=S
product: O=[C:1]=[CH:3]C[CH:2]=[C:4]=S
bonds: broken C1-C2, C3-C4
barrier: 0.78 eV
reaction energy: -0.71 eV

reactant: O=[C:1]1[C@@H:2]2C(=S)[C@H:4]1[CH2:3]2
product: O=[C:1]=[CH:4]C(=S)[CH:2]=[CH2:3]
bonds: broken C1-C2, C3-C4
barrier: 1.08 eV
reaction energy: -1.32 eV

reactant: O=C1[C@H:1]2[CH2:2][C@@H:3]1[C:4]2=S
product: O=C([CH:1]=[C:4]=S)[CH:3]=[CH2:2]
bonds: broken C1-C2, C3-C4
barrier: 1.19 eV
reaction energy: -1.14 eV